Isomers, calculated energies in kJ/mol (gas phase, no zero-point energy; best shapes found; ±2 kJ/mol)

| isomer | energy |
|---|---|
| CC/C(C=O)=C\C(Cl)CBr | 0 |
| C=C(CCl)C(Br)(C=O)CC | 23 |
| CC[C@@](Br)(C=O)[C@@H]1C[C@@H]1Cl | 57 |

| isomer | energy |
|---|---|
| C=C(CCC(C)=O)C(C)C | 0 |
| CCCCC(C=O)=C(C)C | 6 |
| CC(C)=C1CCC(C)OC1 | 10 |
| C=C(C)C(=C)CCC(C)O | 50 |

| isomer | energy |
|---|---|
| CC(C)C(N)(Cl)CCCS | 0 |
| C[C@@H](Cl)[C@](C)(N)CCCS | 10 |
| C[C-](Cl)C(C)([NH3+])CCCS | 275 |

| isomer | energy |
|---|---|
| C/C=N\C(=O)N(C)C | 0 |
| CN(C)C1=NCCO1 | 29 |
| C/N=C1\OCCN1C | 34 |